Retro-[4+2] cycloaddition, calculated (gas phase, electronic energies; closed-shell steps only; ±0.6 kcal/mol)

barrier in kcal/mol
OC1=COCCC1(F)CBr → C=C.O=C/C(O)=C(\F)CBr: 59.7
O=CC1=C(Cl)SCON1 → C=O.N=C(C=O)C(=S)Cl: 16.2
CC(C)=C1C=COCC1 → C=C.CC(C)=C=CC=O: 69.7
NC1=C(F)CCOC1 → C=C(N)C(=C)F.C=O: 53.3
C#CC1N=CCC(=N)O1 → C#C/C=N/C=C.N=C=O: 43.7
C=C1C=CN(C)C(=C)C1 → C=C=C.C=C=C/C=N/C: 97.5